Computed barriers and reaction energies (electronic energies, gas phase; ±0.5 kcal/mol)

CCC(=C=C=[CH2:1])[SH:2] → CCC(C#C[CH3:1])=[S:2] ([1,5] hydrogen shift): broken S2–H3; formed C1–H3; energy change -13 kcal/mol, barrier 41 kcal/mol

C=C=[C:1]=C(CC)[SH:2] → C=C=[CH:1]C(CC)=[S:2] ([1,3] hydrogen shift): broken S2–H3; formed C1–H3; energy change -13 kcal/mol, barrier 44 kcal/mol

C[CH2:2]C(S)=C=C=[CH2:1] → C/[CH:2]=C(\S)C#C[CH3:1] ([1,5] hydrogen shift): broken C2–H3; formed C1–H3; energy change -11 kcal/mol, barrier 60 kcal/mol

S[C:2](=C=C=[CH2:1])C[CH3:3] → S[C:2]1(C#C[CH3:1])C[CH2:3]1 (rearrangement): broken C3–H4; formed C1–H4, C2–C3; energy change 0 kcal/mol, barrier 75 kcal/mol